Addition: 25 computed examples (electronic energies, gas phase; relative to separate molecules; closed-shell steps only)

barrier, reaction energy in kcal/mol
CBC.OCC1C=CCC1 | CB(C)[C@@H]1CC[C@@H](CO)C1 | 3.0 ± 0.7 | -28.8 ± 0.7
Cl.NCC1C=CCC1 | NC[C@@H]1CCC[C@@H]1Cl | 32.6 ± 0.6 | -18.1 ± 0.6
C#CCC1C=CCC1.O=CO | C#CC[C@@H]1CC[C@@H](OC=O)C1 | 32.8 ± 0.5 | -16.2 ± 0.4
O=CC1C=CCC1.Oc1ccccc1 | O=C[C@@H]1CC[C@H]([C@@H]2C=CC=CC2=O)C1 | 33.1 ± 0.6 | -4.9 ± 0.6
Cl.OCCC1C=CCC1 | OCC[C@@H]1CC[C@H](Cl)C1 | 34.3 ± 0.6 | -18.2 ± 0.6
CC(=O)O.Fc1ccc(C2C=CCC2)cc1 | CC(=O)O[C@@H]1CCC[C@H]1c1ccc(F)cc1 | 34.4 ± 1.1 | -14.8 ± 1.1
BrC1C=CCC1.Cl | Cl[C@@H]1CC[C@@H](Br)C1 | 35.5 ± 0.5 | -16.7 ± 0.5
O=CO.OCC1C=CCC1 | OC(O)OCC1C=CCC1 | 37.8 ± 0.4 | -1.4 ± 0.4
C=COC.SC1C=CCC1 | CO[C@@H](C)[C@@H]1C=C(S)CC1 | 39.0 ± 0.8 | -24.7 ± 0.7
C=CO.NC1C=CCC1 | C[C@@H](O)[C@@H]1C=CC[C@H]1N | 40.4 ± 0.6 | -24.0 ± 0.6
CCC1C=CCC1.c1ccoc1 | CC[C@@H]1CC=C[C@@H]1[C@H]1CC=CO1 | 42.0 ± 0.5 | -7.2 ± 0.5
C#N.N#Cc1ccc(C2C=CCC2)cc1 | C=NC1C=C(c2ccc(C#N)cc2)CC1 | 42.8 ± 1.1 | -6.3 ± 1.1
Fc1ccc(C2C=CCC2)cc1.O=CO | OC(O)C1C=C(c2ccc(F)cc2)CC1 | 43.9 ± 1.1 | -7.5 ± 1.1
CCC1C=CCC1.F | CC[C@@H]1CCC[C@H]1F | 45.6 ± 0.6 | -13.6 ± 0.6
N#CCC1C=CCC1.NO | N#CC[C@@H]1CC[C@H](ON)C1 | 48.6 ± 0.7 | -16.8 ± 0.7
CNC.CSC1C=CCC1 | CS[C@@H]1CC[C@@H](N(C)C)C1 | 48.8 ± 0.7 | -18.5 ± 0.7
C=CF.CCC(C)=O | C=C(CC)OCCF | 49.1 ± 0.6 | -3.3 ± 0.6
F.FC(F)(F)OC1C=CCC1 | F[C@@H]1CCC[C@@H]1OC(F)(F)F | 49.4 ± 0.8 | -10.9 ± 0.8
CC(=O)O.[SiH3]C1C=CCC1 | C=C(O)O[C@@H]1CC[C@@H]([SiH3])C1 | 51.5 ± 0.7 | +11.5 ± 0.7
NCC1C=CCC1.[SiH4] | NC[C@@H]1CCC[C@H]1[SiH3] | 52.3 ± 0.6 | -27.4 ± 0.6
CCO.COC1C=CCC1 | CCO[C@@H]1CCC[C@H]1OC | 57.3 ± 0.4 | -16.5 ± 0.4
CNC.NC1C=CCC1 | CNC[C@@H]1CCC[C@H]1N | 58.5 ± 2.1 | -23.4 ± 0.6
C#CCC1C=CCC1.NN | C=C(CC1C=CCC1)NN | 69.0 ± 0.8 | -36.6 ± 0.7
CO.COC(=O)C1C=CCC1 | CO[C@@](O)(CO)[C@@H]1C=CCC1 | 83.1 ± 0.4 | +0.4 ± 0.4
C=CC=C.FC(F)C1C=CCC1 | C=C[C@@H](C)[C@H]1CC=C[C@@H]1C(F)F | 91.0 ± 0.8 | -21.7 ± 0.8